Calculated relative energies of isomers, kcal/mol (electronic energies, gas phase; best shapes found)

C=CCS/N=C(\C)N=C  0.0
C=CCSN1CN=C1C  8.5 ± 0.6
C=CCC(C)(N=C)N=S  23.0 ± 2.1

---

CN=C=CC/C=C1\CS1  0.0
CN=C=CCC#CCS  8.4 ± 0.6
C/N=C/C1CC1=C=CS  13.8 ± 0.6

---

S=CC1=C(CS)OC1  0.0
S/C=C1/CO/C1=C/S  4.0 ± 0.6
S/C=C1/COC12CS2  4.2 ± 0.6
S=CC1=C(CS)CO1  6.2 ± 0.6
C=C(C=[SH+])/C([O-])=C\S  21.6 ± 2.1
[S-]/C=C1/OCC1C=[SH+]  38.3 ± 2.1

---

CC1(C(O)=C=C=S)CC1  0.0
CC1(C(=O)C#CS)CC1  2.7 ± 0.6
CC1=C(O)C#CSCC1  9.6 ± 0.7